Calculated relative energies of isomers, kcal/mol (gas phase, electronic energies; best shapes found; ±0.6 kcal/mol)

isomer,energy
C=NCC(Br)CC=O,0.0
ON1CC=CC(Br)C1,22.2
Br[C@H]1C[C@H]2CN(C1)O2,37.3

isomer,energy
O=c1[nH][nH]c2sncc12,0.0
N#Cc1c(S)[nH][nH]c1=O,0.7
N#Cc1c(O)[nH][nH]c1=S,4.4
N=C=C1C(=O)NN=C1S,15.1
N=C=C1C(=O)NNC1=S,15.4
N=C=CC(=S)NN=C=O,37.1